Lowest calculated barriers found (gas phase, no zero-point energy; from a machine-learned potential, ±0.7 kcal/mol)

C=C1[C@@](C)(N)N(O)[C@@]1(N)S
→ C=C1C(C)(N)[NH+](O)C1(N)[S-]: activation energy 23.5 kcal/mol; energy change 1.3 kcal/mol  ([1,3] hydrogen shift)
→ C/C(N)=C(/C)C(N)(S)N=O: activation energy 31.5 kcal/mol; energy change 0.8 kcal/mol